Calculated reactions, lowest barriers found (gas phase, no zero-point energy; relative to separate molecules; ±0.4 kcal/mol)

Reactions of CC(C)(C)C1=CCC1.O=CO
→ CC(C)(C)C1(OC=O)CCC1: Ea = 30.2 kcal/mol; reaction energy -17.5 kcal/mol  (addition)
→ CC(C)(C)[C@H]1CC[C@@H]1OC=O: Ea = 34.5 kcal/mol; reaction energy -19.7 kcal/mol  (addition)
→ CC(C)(C)C1=CCC1C(O)O: Ea = 39.2 kcal/mol; reaction energy -4.0 kcal/mol  (addition)
→ CC(C)(C)C1(C(O)O)C=CC1: Ea = 46.0 kcal/mol; reaction energy 3.4 kcal/mol  (addition)
→ CC(C)(C)[C@]1(C=O)CC[C@H]1O: Ea = 56.4 kcal/mol; reaction energy -8.3 kcal/mol